Easiest reactions found, calculated (gas phase, no zero-point energy; reactants and products apart; closed-shell steps only; machine-learned potential)

From CC=C=C(N)N(C)N=S
* C/C=C1\C(N)=[N+](C)N1[S-], barrier 28.7 ± 0.6 kcal/mol   ΔE +12.2 ± 0.7 kcal/mol
* C/C=C(N=S)\C(N)=N/C, barrier 37.9 ± 2.1 kcal/mol   ΔE -25.7 ± 2.1 kcal/mol
* C/C=C(N=S)/C(N)=N\C, barrier 38.2 ± 0.6 kcal/mol   ΔE -26.9 ± 2.1 kcal/mol
* C/N=N\SC(C)C#CN, barrier 39.2 ± 0.6 kcal/mol   ΔE +1.5 ± 0.6 kcal/mol
* C/N=N/S.CC=C=C=N, barrier 43.6 ± 0.6 kcal/mol   ΔE +25.6 ± 0.6 kcal/mol


From Br.O=C(F)C[SiH3]
* F.O=C(Br)C[SiH3], barrier 24.3 ± 0.4 kcal/mol   ΔE +1.5 ± 0.5 kcal/mol
* OC(F)(Br)C[SiH3], barrier 29.8 ± 0.4 kcal/mol   ΔE +0.9 ± 0.4 kcal/mol
* O=C(F)C[SiH2]Br.[H][H], barrier 36.4 ± 0.4 kcal/mol   ΔE -18.3 ± 0.4 kcal/mol


From CCC[C@H](F)[C@H](C)CC
* CCC/C=C(\C)CC.F, barrier 59.2 ± 0.6 kcal/mol   ΔE +13.5 ± 0.6 kcal/mol
* CC/C=C/C(C)CC.F, barrier 59.5 ± 0.6 kcal/mol   ΔE +13.6 ± 0.6 kcal/mol
* C=C.CC[C@@H](C)[C@H](C)F, barrier 97.0 ± 2.1 kcal/mol   ΔE +25.0 ± 0.6 kcal/mol


From COc1ccc(CC(=O)F)cc1.NO
* COc1ccc(C)cc1.O=C(F)[NH2+][O-], barrier 62.1 ± 1.0 kcal/mol   ΔE +35.9 ± 1.0 kcal/mol


From C=NB1CCOC1O
* CN=BCCOC=O, barrier 39.6 ± 0.6 kcal/mol   ΔE -8.1 ± 0.6 kcal/mol
* C=NB(C=O)CCO, barrier 44.1 ± 0.6 kcal/mol   ΔE +5.2 ± 0.6 kcal/mol
* C#N.OC1BCCO1, barrier 49.0 ± 0.6 kcal/mol   ΔE +37.5 ± 0.6 kcal/mol
* C=NB1OC1OCC, barrier 60.5 ± 0.6 kcal/mol   ΔE +6.9 ± 0.6 kcal/mol
* C1CB2NCOC2O1, barrier 67.2 ± 0.6 kcal/mol   ΔE -4.4 ± 0.6 kcal/mol
* C=N[B-]1=CC[OH+]C1O, barrier 71.2 ± 0.6 kcal/mol   ΔE +59.2 ± 0.6 kcal/mol


From C=C/C=C(\C)O.N#CC1=CC1Br
* CC(=O)/C=C/C[C@H]1C(=C=N)[C@@H]1Br, barrier 9.0 ± 0.8 kcal/mol   ΔE -22.9 ± 0.8 kcal/mol
* C[C@]1(O)C=CC[C@@H]2[C@@H](Br)[C@@]21C#N, barrier 9.3 ± 0.9 kcal/mol   ΔE -63.7 ± 0.9 kcal/mol
* C[C@]1(O)C=CC[C@]2(C#N)[C@@H](Br)[C@@H]21, barrier 14.7 ± 0.8 kcal/mol   ΔE -64.0 ± 0.8 kcal/mol
* C=C[C@H](/N=C/C1=C[C@@H]1Br)C(=C)O, barrier 47.8 ± 0.8 kcal/mol   ΔE -0.3 ± 0.8 kcal/mol


From BO.O=C(F)Cc1ccco1
* OBOC(F)Cc1ccco1, barrier 15.8 ± 0.8 kcal/mol   ΔE -42.7 ± 0.8 kcal/mol
* O=CCc1ccco1.OBF, barrier 24.6 ± 0.8 kcal/mol   ΔE -36.2 ± 0.8 kcal/mol
* O=C(F)C[C@H]1C=C[C@H](BO)O1, barrier 34.4 ± 0.8 kcal/mol   ΔE -14.5 ± 0.8 kcal/mol
* O=C(F)CC1(BO)C=CCO1, barrier 35.1 ± 0.8 kcal/mol   ΔE -14.3 ± 0.8 kcal/mol
* BOC(O)(F)Cc1ccco1, barrier 41.2 ± 0.8 kcal/mol   ΔE -5.3 ± 0.8 kcal/mol
* OBO[C@]1(F)C[C@]12CC=CO2, barrier 42.6 ± 0.8 kcal/mol   ΔE -8.3 ± 0.8 kcal/mol


From CC1=NC(N)=C(C)C1
* CC1=CC(C)N=C1N, barrier 28.3 ± 0.6 kcal/mol   ΔE -4.5 ± 0.6 kcal/mol
* CC1=CC(C)C(N)=N1, barrier 33.5 ± 0.6 kcal/mol   ΔE -3.0 ± 0.6 kcal/mol
* CC1=[NH+]C([NH-])=C(C)C1, barrier 60.1 ± 0.6 kcal/mol   ΔE +37.5 ± 0.6 kcal/mol
* C=C1CC(C)=C(N)N1, barrier 75.2 ± 0.6 kcal/mol   ΔE +9.6 ± 0.6 kcal/mol


From N#CC1(O)CC=CS1
* N#CC(=O)CCC=S, barrier 44.2 ± 0.6 kcal/mol   ΔE +7.8 ± 0.6 kcal/mol
* N#CC(=O)C/C=C\S, barrier 46.5 ± 0.6 kcal/mol   ΔE +9.7 ± 0.6 kcal/mol
* O=C1CC=CS1.[C-]#[NH+], barrier 55.6 ± 0.6 kcal/mol   ΔE +19.2 ± 0.6 kcal/mol
* N#Cc1cccs1.O, barrier 60.5 ± 0.6 kcal/mol   ΔE -11.2 ± 0.6 kcal/mol
* N#C/C(O)=C\C=C/S, barrier 63.8 ± 0.6 kcal/mol   ΔE +10.6 ± 0.6 kcal/mol
* N#C/C(O)=C\CC=S, barrier 73.6 ± 0.6 kcal/mol   ΔE +15.5 ± 0.6 kcal/mol


From C#N.COCC(=O)F
* CO/C=C(\F)OC=N, barrier 46.6 ± 0.6 kcal/mol   ΔE +18.9 ± 0.6 kcal/mol
* F.[C-]#[N+]C(=O)COC, barrier 48.2 ± 0.6 kcal/mol   ΔE +20.2 ± 0.6 kcal/mol
* COCC(=O)/N=C\F, barrier 49.2 ± 0.6 kcal/mol   ΔE -1.7 ± 0.6 kcal/mol
* C=NO/C(F)=C\OC, barrier 64.7 ± 0.6 kcal/mol   ΔE +54.7 ± 0.6 kcal/mol


From BCN1C=C=NC(OC)=N1
* COC1=NN2CBC2C=N1, barrier 23.7 ± 0.8 kcal/mol   ΔE -29.3 ± 0.8 kcal/mol
* BC/N=C/C#N.COC#N, barrier 25.4 ± 0.7 kcal/mol   ΔE -26.5 ± 0.8 kcal/mol
* [BH2-]=CN1C=C=[NH+]C(OC)=N1, barrier 45.0 ± 0.7 kcal/mol   ΔE -10.2 ± 0.8 kcal/mol


From N#COC1CCO1
* C1=COC1.N=C=O, barrier 31.9 ± 0.5 kcal/mol   ΔE +4.6 ± 0.5 kcal/mol
* O=C=NC1CCO1, barrier 36.1 ± 0.5 kcal/mol   ΔE -22.1 ± 0.5 kcal/mol
* O=C=NCCC=O, barrier 55.1 ± 0.5 kcal/mol   ΔE -39.0 ± 0.5 kcal/mol
* C=C.N#COC=O, barrier 58.6 ± 0.5 kcal/mol   ΔE +3.8 ± 0.5 kcal/mol
* N#COCCC=O, barrier 67.4 ± 0.5 kcal/mol   ΔE -12.8 ± 0.5 kcal/mol
* C=COC#N.C=O, barrier 74.2 ± 0.5 kcal/mol   ΔE +18.6 ± 0.5 kcal/mol
* N=C1O[C@H]2C[C@@H]1O2, barrier 94.6 ± 0.7 kcal/mol   ΔE -2.9 ± 0.5 kcal/mol